Calculated reactions (electronic energies, gas phase; relative to separate molecules; products apart, ions in contact; closed-shell steps only; from a machine-learned potential)

C#CO/C=C(\C)[O:1][NH:2]S → C#CO/C=C(\C)[O-:1].[SH+]=[NH:2] (dissociation): broken O1–N2; Ea = 15 ± 2 kcal/mol; ΔE = 9 ± 2 kcal/mol

CC(=S)C(=[O:1])[O:2][CH2:3]C#[C:4]N → CC(=S)C([O:1][C:4](N)=C=[CH2:3])=[O:2] ([3,3] sigmatropic shift): broken O2–C3; formed O1–C4; Ea = 35 ± 1 kcal/mol; ΔE = -1 ± 1 kcal/mol

NC#CCO[C:3](C([CH3:1])=[S:2])=[O:4] → NC#CCO[C:3]1([OH:4])C(=[CH2:1])[S:2]1 (rearrangement): broken C1–H5; formed S2–C3, O4–H5; Ea = 51 ± 1 kcal/mol; ΔE = 33 ± 1 kcal/mol

CC(C(OC[C:3]#[C:4]N)=[O:2])=[S:1] → CC1=C2OC[C:3](=[C:4](N)[S:1]1)[O:2]2 (rearrangement): formed S1–C4, O2–C3; Ea = 60 ± 1 kcal/mol; ΔE = 32 ± 1 kcal/mol

CC(=S)C(=O)OC[C:1]#C[NH2:2] → CC(=S)C(=O)OC[CH:1]=C=[NH:2] (rearrangement): broken N2–H3; formed C1–H3; Ea = 75 ± 1 kcal/mol; ΔE = -12 ± 1 kcal/mol

C[CH:1](CC=S)[O:2][N:3]=C=[C:4]=O → C[C:1](CC=S)=[O:2].O=[CH:4]C#[N:3] (fragmentation): broken C1–H5, O2–N3; formed C4–H5; Ea = 17 ± 1 kcal/mol; ΔE = -52 ± 1 kcal/mol

C[CH:1](CC=S)[O:2]N=[C:3]=C=O → C[CH:1](CC=S)[C:3](=C=O)N=[O:2] ([1,3] shift of a group): broken C1–O2; formed C1–C3; Ea = 49 ± 1 kcal/mol; ΔE = -19 ± 1 kcal/mol

O=C=[C:4]=N[O:3][CH:2](CC=S)[CH3:1] → O=C=[CH:4]N=[O:3].S=CC[CH:2]=[CH2:1] (fragmentation): broken C1–H5, C2–O3; formed C4–H5; Ea = 50 ± 1 kcal/mol; ΔE = 10 ± 1 kcal/mol

CC(ON=C=C=O)[CH2:1]C=[S:2] → CC(ON=C=C=O)/[CH:1]=C/[SH:2] ([1,3] hydrogen shift): broken C1–H3; formed S2–H3; Ea = 59 ± 1 kcal/mol; ΔE = 1 ± 1 kcal/mol

CC(CC=S)[O:1][N:2]=[C:3]=[C:4]=O → CC(CC=S)[O:1][C:4](=O)[N+:2]#[C-:3] (rearrangement): broken O1–N2, C3–C4; formed O1–C4, N2–C4; Ea = 64 ± 1 kcal/mol; ΔE = -61 ± 1 kcal/mol

C=C[CH2:1][N:2](CC)[N:3](C)C → C=C/[CH:1]=[N:2]/CC.C[NH:3]C (loss of dimethylamine): broken C1–H4, N2–N3; formed N3–H4; Ea = 57 ± 1 kcal/mol; ΔE = -10 ± 1 kcal/mol

C=CC[N:1](CC)[N:2](C)[CH3:3] → C=CC[NH:1]CC.C[N:2]=[CH2:3] (fragmentation): broken N1–N2, C3–H4; formed N1–H4; Ea = 66 ± 1 kcal/mol; ΔE = -5 ± 1 kcal/mol

CC/C(=[C:3](\C)S[C:2](Cl)=[CH2:1])[CH3:4] → CCC([C@:3]1(C)S[C@:2]1(Cl)[CH3:1])=[CH2:4] (rearrangement): broken C4–H5; formed C1–H5, C2–C3; Ea = 43 ± 1 kcal/mol; ΔE = -5 ± 1 kcal/mol

CC/C(C)=[C:3](\C)[S:2]C(Cl)=[CH2:1] → CC/C(C)=[C:3](\C)[CH2:1]C(Cl)=[S:2] ([1,3] shift of a group): broken S2–C3; formed C1–C3; Ea = 72 ± 1 kcal/mol; ΔE = -5 ± 1 kcal/mol

C=C(Cl)S/C(=C(\C)[CH2:2][CH3:3])[CH3:1] → C=C(Cl)SC(C(C)=[CH2:2])=[CH2:1].[CH4:3] (loss of methane): broken C1–H4, C2–C3; formed C3–H4; Ea = 78 ± 2 kcal/mol; ΔE = 20 ± 1 kcal/mol

C=[C:1](Cl)[S:2]/C(C)=C(\C)[CH2:3]C → C=[CH:1]Cl.CC(/C(C)=[CH:3]\C)=[S:2] (fragmentation): broken C1–S2, C3–H4; formed C1–H4; Ea = 79 ± 1 kcal/mol; ΔE = 21 ± 1 kcal/mol

C[C@H](CS)O[C@@H:2]([CH2:1]C)[O:3]C#[N:4] → C(=[O:3])=[NH:4].CC(CS)O/[CH:2]=[CH:1]/C (loss of isocyanic acid): broken C1–H5, C2–O3; formed N4–H5; Ea = 26 ± 1 kcal/mol; ΔE = -1 ± 1 kcal/mol

CC[C@@H:1]([O:2]C#[N:3])[O:4][C@H:5](C)CS → CC[CH:1]=[O:4].C[CH:5](CS)[N:3]=C=[O:2] (fragmentation): broken C1–O2, O4–C5; formed N3–C5; Ea = 57 ± 1 kcal/mol; ΔE = -12 ± 1 kcal/mol

CC[C@@H](OC#N)[O:1][C@H:2](C)[CH2:3]S → C/[CH:2]=[CH:3]\S.CCC(OC#N)[OH:1] (fragmentation): broken O1–C2, C3–H4; formed O1–H4; Ea = 62 ± 1 kcal/mol; ΔE = 17 ± 1 kcal/mol

CC[C@@H](OC#N)[O:1][C@H:2](C)[CH2:3]S → C/[CH:2]=[CH:3]/S.CCC(OC#N)[OH:1] (fragmentation): broken O1–C2, C3–H4; formed O1–H4; Ea = 65 ± 1 kcal/mol; ΔE = 17 ± 1 kcal/mol

CC[C@H](O[C@H](C)[CH2:3]S)[O:1][C:2]#N → CC[C@H](O[C@H](C)[C@@H:3](S)[C:2]#N)[OH:1] (rearrangement): broken O1–C2, C3–H4; formed O1–H4, C2–C3; Ea = 96 ± 1 kcal/mol; ΔE = -13 ± 1 kcal/mol

COC(F)[CH:1]=[NH:2].NC1([SH:3])COP1 → CO[C@H](F)[C@H:1]([NH2:2])[S:3][C@@]1(N)COP1 (addition): broken S3–H4; formed C1–S3, N2–H4; Ea = 28 ± 1 kcal/mol; ΔE = -16 ± 1 kcal/mol

COC(F)[CH:1]=[NH:2].SC1([NH2:3])COP1 → CO[C@H](F)[C@H:1]([NH2:2])[NH:3][C@]1(S)COP1 (addition): broken N3–H4; formed C1–N3, N2–H4; Ea = 51 ± 1 kcal/mol; ΔE = -18 ± 1 kcal/mol

C1NO[C:2]1=[O:1].CC(O)[CH2:4]C#[CH:3] → C[C@@H](O)[CH:4]=C=[CH:3][C@:2]1([OH:1])CNO1 (addition): broken C4–H5; formed O1–H5, C2–C3; Ea = 42 ± 1 kcal/mol; ΔE = 1 ± 1 kcal/mol

CC(O)C[C:4]#[CH:3].N1OC(=[O:1])[CH2:2]1 → CC(O)C[C:4]([O:1]C1=[CH:2]NO1)=[CH2:3] (addition): broken C2–H5; formed O1–C4, H5–C3; Ea = 48 ± 1 kcal/mol; ΔE = 4 ± 1 kcal/mol

CC(O)C[C:4]#[CH:3].O=[C:1]1CN[O:2]1 → CC(O)C[C:4]1=[CH:3][C:1](=O)CN[O:2]1 (two become one): broken C1–O2; formed C1–C3, O2–C4; Ea = 48 ± 1 kcal/mol; ΔE = -46 ± 1 kcal/mol

C1NO[C:2]1=[O:1].CC(O)[CH2:4]C#[CH:3] → C[C@@H](O)[CH:4]=C=[CH:3][O:1][C@H:2]1CNO1 (addition): broken C4–H5; formed O1–C3, C2–H5; Ea = 58 ± 1 kcal/mol; ΔE = 12 ± 1 kcal/mol

CC(C[C:3]#[CH:2])[OH:4].O=C1C[NH:1]O1 → C[C@H]1C[C@H:3]([N:1]2CC(=O)O2)[CH-:2][OH+:4]1 (two become one): broken N1–H5; formed N1–C3, H5–C3, C2–O4; Ea = 70 ± 2 kcal/mol; ΔE = 26 ± 1 kcal/mol

C[C@]1(N)O[C@@:1]2(C)N(NS1)[S:2]2 → CC1(N)O[C:1](C)=[N+]([S-:2])NS1 (ring opening): broken C1–S2; Ea = 15 ± 1 kcal/mol; ΔE = -10 ± 1 kcal/mol

C[C@:1]1(N)[O:2][C@:3]2(C)[S:4][N:5]2N[S:6]1 → C[C:1](N)=[O:2].C[C:3](=[S:4])/[N:5]=[NH+]\[S-:6] (fragmentation): broken C1–S6, O2–C3, S4–N5; Ea = 17 ± 1 kcal/mol; ΔE = -13 ± 1 kcal/mol

C[C@:1]1([NH2:2])O[C@:3]2(C)[S:4][N:5]2[NH:6][S:7]1 → C[C:1](O/[C:3](C)=[N:5]/[S:4][S:7][NH2:6])=[NH:2] (rearrangement): broken C1–S7, N2–H8, C3–S4, N5–N6; formed S4–S7, N6–H8; Ea = 42 ± 1 kcal/mol; ΔE = -42 ± 1 kcal/mol

C[C@]1(N)O[C@]2(C)[S:1][N:2]2[NH:3][S:4]1 → CC1([SH:1])OC(C)(N)[S:4]2=[N:3][N:2]12 (rearrangement): broken S1–N2, N3–H5; formed S1–H5, N2–S4; Ea = 43 ± 1 kcal/mol; ΔE = 27 ± 1 kcal/mol

C[C@]12O[C@:1](C)([NH2:2])[S:3]NN1S2 → CC1(O[C:1](C)=[NH:2])SN1N[SH:3] (rearrangement): broken C1–S3, N2–H4; formed S3–H4; Ea = 46 ± 1 kcal/mol; ΔE = 7 ± 1 kcal/mol

C[CH:1]1OCN=[C:3]=C[O:2]1 → C[CH:1]1OCN=[C:3]1C=[O:2] ([1,3] shift of a group): broken C1–O2; formed C1–C3; Ea = 44 ± 1 kcal/mol; ΔE = -47 ± 1 kcal/mol

C[CH:1]1OC=C=[N:2]CO1 → C[C:1]12OC=[C-][NH+:2]1CO2 (rearrangement): broken C1–H3; formed C1–N2, N2–H3; Ea = 50 ± 1 kcal/mol; ΔE = 24 ± 1 kcal/mol

C[CH:1]1OC=[C:2]=N[CH2:3][O:4]1 → C[C:1](O/C=[CH:2]/N=[CH2:3])=[O:4] (rearrangement): broken C1–H5, C3–O4; formed C2–H5; Ea = 50 ± 1 kcal/mol; ΔE = -43 ± 1 kcal/mol

C1=[C:4]=NCO[CH:2]([CH3:1])[O:3]1 → C(=[O:3])/[CH:4]=N/CO[CH:2]=[CH2:1] (rearrangement): broken C1–H5, C2–O3; formed C4–H5; Ea = 56 ± 1 kcal/mol; ΔE = -24 ± 1 kcal/mol

CC1O[CH2:3]N=C=[CH:2][O:1]1 → CC(O/[CH:3]=N\C#[CH:2])[OH:1] (rearrangement): broken O1–C2, C3–H4; formed O1–H4; Ea = 68 ± 1 kcal/mol; ΔE = -15 ± 1 kcal/mol

C[C@@:1]1(N=O)[C:2](=O)[C@:3]1(Cl)OO → C/[C:1](N=O)=[C:3](\Cl)OO.[O+]#[C-:2] (retro-[2+1] cycloaddition): broken C1–C2, C2–C3; Ea = 15 ± 1 kcal/mol; ΔE = -25 ± 1 kcal/mol

C[C@@:1]1([N:2]=O)[C:3](=O)[C@:4]1(Cl)[O:5][OH:6] → C[C:1](=[C:3]=O)[C:4](Cl)=[O:5].O=[N:2][OH:6] (fragmentation): broken C1–N2, C3–C4, O5–O6; formed N2–O6; Ea = 17 ± 1 kcal/mol; ΔE = -87 ± 1 kcal/mol

CC(=O)[C@@](C)(CF)[C@H:1]1[CH2:2][S:3]1 → CC(=O)C(C)(CF)[C:1](=[CH2:2])[SH:3] (rearrangement): broken C1–H4, C2–S3; formed S3–H4; Ea = 62 ± 2 kcal/mol; ΔE = 4 ± 1 kcal/mol